Calculated reactions, lowest barriers found (gas phase, no zero-point energy; products apart; closed-shell steps only; from a machine-learned potential)

Reactions of C=C[C@H](C)[C@H](CC)N(C)C
→ C/C=C(/CC)N(C)C.C=C: ΔE = +88 ± 3 kJ/mol; barrier 299 ± 9 kJ/mol
→ C.C=CC(C)/C(CC)=N\C: ΔE = +15 ± 3 kJ/mol; barrier 352 ± 9 kJ/mol

---

Reactions of CC1CN1C(=O)CF
→ C=CC/N=C(\O)CF: ΔE = +4 ± 2 kJ/mol; barrier 160 ± 2 kJ/mol
→ CC1CN=C(CF)O1: ΔE = -65 ± 2 kJ/mol; barrier 172 ± 2 kJ/mol
→ CC1COC(CF)=N1: ΔE = -59 ± 2 kJ/mol; barrier 184 ± 2 kJ/mol
→ C/C=C/N=C(\O)CF: ΔE = -18 ± 2 kJ/mol; barrier 220 ± 2 kJ/mol
→ C=C(C)/N=C(\O)CF: ΔE = -31 ± 2 kJ/mol; barrier 241 ± 3 kJ/mol
→ C=CCNC(=O)CF: ΔE = -71 ± 2 kJ/mol; barrier 245 ± 2 kJ/mol
→ CC(C)=NC(=O)CF: ΔE = -70 ± 2 kJ/mol; barrier 268 ± 9 kJ/mol
→ CC1=NC1.O=CCF: ΔE = +166 ± 2 kJ/mol; barrier 352 ± 2 kJ/mol

---

Reactions of O[C]C1=CC1(F)Cl
→ O=C=C=CC(F)Cl: ΔE = -278 ± 2 kJ/mol; barrier 157 ± 3 kJ/mol

---

Reactions of C=NCN(CNC)SCC
→ C=NCNC.C=NSCC: ΔE = +64 ± 3 kJ/mol; barrier 237 ± 3 kJ/mol
→ C=NC.C=NCNSCC: ΔE = +68 ± 3 kJ/mol; barrier 269 ± 3 kJ/mol